Retro-[4+2] cycloaddition, calculated reaction energy (gas phase, electronic energies; products apart; closed-shell steps only; from a machine-learned potential, ±0.03 eV)

(reaction energy; eV)
PNCC1=COCON1 | C=O.N=C(C=O)CNP | -0.93
CC1(CO)CC=NCO1 | C=CN=C.CC(=O)CO | 1.18
CC1=C=CC(C)(C)CC1F | C=CF.CC#CC=C(C)C | 0.62
S=C(S)C1OCN=NS1 | C=NN=S.O=CC(=S)S | 1.41
CC1=C(C#N)SCCO1 | C=C.CC(=O)C(=S)C#N | 1.55
CCC1=NOC(C)(F)CC1 | C=C(C)F.C=C(CC)N=O | 2.45
C=C1CNCC2=C1C2 | C=C=C1CC1=C.C=N | 1.41
CC1=NCC2CN2C1 | C1=NC1.C=NC(=C)C | 2.18
COCC1=CCC(C)CS1 | C=CC.C=CC(=S)COC | 1.90
CC1=C(C=S)C(=O)OC(=O)C1 | C=C(C)C(=C=O)C=S.O=C=O | 0.51
COC1N=COCS1 | C=S.CO/C=N/C=O | 0.72
OC1=C=NC=CO1 | C#C.N#CC(=O)O | -1.16